Computed reactions, easiest found (gas phase, no zero-point energy; ±3 kJ/mol)

{"reactant": "CC(=O)NCC(=O)C(=O)O", "reactions_kj_mol": [{"product": "CC(=O)NCC1(O)OC1=O", "reaction_energy": 98, "barrier": 139}, {"product": "CC1=NCC(=O)C(O)(O)O1", "reaction_energy": 72, "barrier": 204}, {"product": "C/C(O)=N\\CC(=O)C(=O)O", "reaction_energy": 65, "barrier": 209, "type": "[1,3] hydrogen shift"}, {"product": "C=C1NCC(O)(C(=O)O)O1", "reaction_energy": 82, "barrier": 238}, {"product": "CC(=O)N1CC(=O)C1(O)O", "reaction_energy": 109, "barrier": 255}, {"product": "C=C(O)NCC(=O)C(=O)O", "reaction_energy": 113, "barrier": 304, "type": "[1,3] hydrogen shift"}]}